Calculated reaction energies (electronic energies, gas phase; reactants and products apart; closed-shell steps only)

{"reactant": "CC(=C=O)C1CC1", "reactions_kj_mol": [{"product": "CC1=CCCC1=O", "reaction_energy": -156, "error": 1, "type": "[1,3] shift of a group"}, {"product": "C=CCC(C)=C=O", "reaction_energy": -21, "error": 1}, {"product": "C=C(C)C(C)=C=O", "reaction_energy": -53, "error": 1}, {"product": "C1=CC1.CC#CO", "reaction_energy": 338, "error": 1}, {"product": "C[C@H]1C(=O)[C@@H]2C[C@H]12", "reaction_energy": -14, "error": 1}]}

{"reactant": "CCCC=C=O.CN=[N+]=[N-]", "reactions_kj_mol": [{"product": "CCCC1N=NN(C)C1=O", "reaction_energy": -199, "error": 3, "type": "[3+2] cycloaddition"}, {"product": "CCCC1C(=O)N=NN1C", "reaction_energy": -158, "error": 3, "type": "[3+2] cycloaddition"}]}

{"reactant": "C1=CCC=C1.CC(=C=O)Cc1ccccc1", "reactions_kj_mol": [{"product": "CC(=C=O)C[C@]12C=CC=C[C@H]1[C@@H]1C=C[C@H]2C1", "reaction_energy": 25, "error": 3, "type": "[4+2] cycloaddition"}]}

{"reactant": "C[C@]12CP[C@H](C1)[C@]2(C)F", "reactions_kj_mol": [{"product": "CC1(F)C=PCC1(C)C", "reaction_energy": -45, "error": 3}]}

{"reactant": "C=CC(=C=O)CCO", "reactions_kj_mol": [{"product": "O=C1CC=C1CCO", "reaction_energy": -13, "error": 1, "type": "ring closure (ring of 4)"}, {"product": "C=CC1=C(O)OCC1", "reaction_energy": -48, "error": 1}, {"product": "C=CC1CCOC1=O", "reaction_energy": -121, "error": 1}, {"product": "C/C=C1/C(=O)C1CO", "reaction_energy": 114, "error": 1}, {"product": "C/C=C1\\CCOC1=O", "reaction_energy": -140, "error": 1}, {"product": "C=CC(=C=O)C=C.O", "reaction_energy": 46, "error": 1, "type": "loss of water"}, {"product": "C=CC#CO.C=CO", "reaction_energy": 217, "error": 1}]}

{"reactant": "OCSN(O)/C(O)=N/F", "reactions_kj_mol": [{"product": "[O-]N(SCO)/C(O)=[NH+]/F", "reaction_energy": 52, "error": 3, "type": "[1,4] hydrogen shift"}, {"product": "O=N/C(O)=N/F.OCS", "reaction_energy": 96, "error": 3}, {"product": "C=O.O/C(=N\\F)N(O)S", "reaction_energy": 97, "error": 3, "type": "loss of formaldehyde"}]}

{"reactant": "CC(CN)/C(=N\\S)OCO", "reactions_kj_mol": [{"product": "C=O.CC(CN)C(=O)NS", "reaction_energy": 22, "error": 3, "type": "loss of formaldehyde"}, {"product": "CC(CN)/C(=[NH+]\\[S-])OCO", "reaction_energy": 34, "error": 3, "type": "[1,2] hydrogen shift"}, {"product": "C/C=C(/NS)OCO.C=N", "reaction_energy": 163, "error": 3}, {"product": "C=O.CC(CN)/C(O)=N\\S", "reaction_energy": 71, "error": 3, "type": "loss of formaldehyde"}, {"product": "C/C=C(\\NS)OCO.C=N", "reaction_energy": 167, "error": 3}, {"product": "C=N.CC/C(=N\\S)OCO", "reaction_energy": 106, "error": 3}]}

{"reactant": "C[Si](C)(C)CC=C=O.c1ccncc1", "reactions_kj_mol": [{"product": "C[Si](C)(C)C[C@H]1C(=O)[C@@H]2C=C[C@H]1C=N2", "reaction_energy": -42, "error": 4, "type": "[4+2] cycloaddition"}, {"product": "C[Si](C)(C)CC(=C=O)C1C=CCC=N1", "reaction_energy": 37, "error": 4, "type": "addition"}]}